Loss of hydrogen chloride, calculated (electronic energies, gas phase; products apart; closed-shell steps only)

(barrier, reaction energy; kcal/mol)
CC(C)O[C@H]1C[C@@]1(C)Cl>>CC1=CC1OC(C)C.Cl  75.4 ± 0.6  35.8 ± 0.6
N=CC(Cl)CCCl>>Cl.N=C=CCCCl  78.1 ± 0.5  24.6 ± 0.5
CC#C[C@H]1C=CN[C@H](Cl)O1>>CC#CC1C=CN=CO1.Cl  18.5 ± 0.7  10.9 ± 0.7
NC(O)OCC(=O)Cl>>Cl.NC(O)OC=C=O  58.3 ± 0.6  37.0 ± 0.6
C[C@H](Cl)[C@@H](N)C(=O)N=O>>CC(C=N)C(=O)N=O.Cl  59.4 ± 2.1  15.2 ± 2.1
CC[C@H](C)[C@H](Cl)[SiH2]O>>CC/C(C)=C/[SiH2]O.Cl  47.7 ± 0.6  14.6 ± 0.6
O=C(Cl)OC(=S)C(O)Cl>>Cl.O=CC(=S)OC(=O)Cl  41.4 ± 0.6  10.9 ± 0.6
CC[C@](C)(Cl)[C@H](N)O>>C/C=C(\C)C(N)O.Cl  46.3 ± 0.6  21.7 ± 0.6
C=C(CC=O)C(C)Cl>>C=CC(=C)CC=O.Cl  52.9 ± 0.6  17.0 ± 0.6
CC[C@H](N)/C(Cl)=C(/S)[C@H](C)Cl>>CCC(N)=C=C(S)C(C)Cl.Cl  66.4 ± 0.8  24.7 ± 0.8
ClC1(Cl)CCOC1>>Cl.ClC1=CCOC1  58.4 ± 0.5  16.5 ± 0.5
CCC(N=O)OC(Cl)(Cl)CCl>>CCC(N=O)O/C(Cl)=C/Cl.Cl  48.7 ± 0.8  20.4 ± 0.8